[1,3] hydrogen shift, calculated (gas phase, no zero-point energy; closed-shell steps only; ±0.6 kcal/mol)

barrier, reaction energy in kcal/mol
C[BH2-]O/C(C)=[O+]\Cc1ccc(Cl)cc1 → CBOC(C)OCc1ccc(Cl)cc1: 18, -26
C/C(COCP)=C(/N)O → C/C(COCP)=C(/[NH3+])[O-]: 39, +19
C/N=C(N)\C(N)=C/C#N → CNC(=N)/C(N)=C\C#N: 46, -3
C=C(C)/C(=N/C(N)=O)SC#N → C=C(C)/C(=N/C(=N)O)SC#N: 52, +18
[O-]c1cccc(CCO)c1 → OCCc1[c-]c(O)ccc1: 53, +30
[O-]c1cccc(-c2ccc(F)cc2)c1 → Oc1[c-]c(-c2ccc(F)cc2)ccc1: 54, +34
[O-]c1cccc([SiH3])c1 → Oc1[c-]c([SiH3])ccc1: 56, +36
C#Cc1cccc([O-])c1 → C#Cc1cc[c-]c(O)c1: 56, +37
Cc1ccc(-c2cccc([O-])c2)cc1 → Cc1ccc(-c2cc[c-]c(O)c2)cc1: 56, +38
[SiH3]C1(CC=S)CC1 → [SiH3]C1(/C=C/S)CC1: 60, 0
CC(=O)C(F)/C(F)=C\O → CC(=O)[C@@H](F)[C@H](F)C=O: 62, -9
Nc1cccc([O-])c1 → N=C1C=C([O-])C=CC1: 64, +12
C[C@@H]1[C@@H]2CC(=O)CS[C@H]1C2 → C[C@@H]1[C@@H]2C=C(O)CS[C@H]1C2: 68, +12
N/C=C/C(=O)C(N)S → NC=C=C(O)C(N)S: 70, +32
C=CC1CCCS/C1=C(\C)N → C=CC1CCCS/C1=C(\[CH2-])[NH3+]: 79, +61